Calculated relative energies of isomers, kcal/mol (electronic energies, gas phase; best shapes found; from a machine-learned potential, ±0.5 kcal/mol)

C=CCC(=O)CSC < CSCC1C=CCO1 < C=CC/C(O)=C\SC
0.0, 5.8, 10.5

NC1(Cl)CCOC1 < C/N=C(\Cl)CCO < OCCC1(Cl)CN1
0.0, 7.0, 22.9